Calculated relative energies of isomers, kcal/mol (electronic energies, gas phase; best shapes found; machine-learned potential, ±0.6 kcal/mol)

isomer,energy
N=CC(S)CC(=N)N,0.0
NC1=NNCC(S)C1,5.9
N=C1CC(S)CNN1,13.1
N[C@]12C[C@H](S)CN1N2,25.1
CC(=N)NNCC=S,27.5
CNNC(=N)CC=S,29.9
N=C1C[C-](S)C[NH2+]N1,80.0
N=C1CC(S)[CH-]N[NH2+]1,91.7

---

isomer,energy
CPC(C=O)N(C)C,0.0
CPO/C=C\N(C)C,0.1
CPOC[C]N(C)C,31.3